Easiest reactions found, calculated (gas phase, no zero-point energy; reactants and products apart; closed-shell steps only)

CNN(COC)C(C)O
* CC=O.CNNCOC, ΔE = 20.0 ± 0.6 kcal/mol   Ea = 73.7 ± 0.6 kcal/mol
* C=N.COCNC(C)O, ΔE = 0.5 ± 0.6 kcal/mol   Ea = 76.7 ± 0.6 kcal/mol
* C.CNN(C=O)COC, ΔE = 0.8 ± 0.6 kcal/mol   Ea = 81.2 ± 0.6 kcal/mol

C=NB1[C@H]2[C@@H](C)[C@@]12CF
* C=NB=C(/C=C/C)CF, ΔE = -3.8 ± 0.6 kcal/mol   Ea = 32.1 ± 0.7 kcal/mol
* C=NB(F)[C@H]1C(=C)[C@@H]1C, ΔE = -49.5 ± 0.6 kcal/mol   Ea = 35.7 ± 0.6 kcal/mol
* C=N/B=C/C(=C/C)CF, ΔE = -5.0 ± 0.6 kcal/mol   Ea = 40.4 ± 0.6 kcal/mol
* C=NBC1(CF)C=C1C, ΔE = 10.7 ± 0.6 kcal/mol   Ea = 64.7 ± 0.6 kcal/mol
* C=NB1CC(C)=C1CF, ΔE = -21.9 ± 0.6 kcal/mol   Ea = 70.1 ± 2.1 kcal/mol
* C=NB1C=C(C)C1CF, ΔE = -22.2 ± 0.6 kcal/mol   Ea = 70.9 ± 2.1 kcal/mol

NC1CCSCC1=O
* C=C(O)C(N)CC=S, ΔE = 26.5 ± 0.6 kcal/mol   Ea = 63.5 ± 0.6 kcal/mol
* O[C@]12CSCC[C@@H]1N2, ΔE = 50.7 ± 0.6 kcal/mol   Ea = 74.0 ± 0.6 kcal/mol
* C[C@H]1SCC(=O)[C@@H]1N, ΔE = -0.8 ± 0.6 kcal/mol   Ea = 91.7 ± 0.6 kcal/mol
* N[C@H]1C[C@H]2SC[C@@]12O, ΔE = 32.0 ± 0.6 kcal/mol   Ea = 99.3 ± 0.6 kcal/mol
* CCSCC(=O)C=N, ΔE = 18.5 ± 0.6 kcal/mol   Ea = 107.8 ± 0.6 kcal/mol

C/C=C(\F)CC(O)=S
* C/C=C(\F)CC(=O)S, ΔE = -2.1 ± 0.6 kcal/mol   Ea = 29.5 ± 0.6 kcal/mol
* C=C(F)CC.O=C=S, ΔE = -10.0 ± 0.6 kcal/mol   Ea = 36.2 ± 0.6 kcal/mol
* C=C[C@]1(F)C[C@]1(O)S, ΔE = 30.0 ± 0.6 kcal/mol   Ea = 57.1 ± 0.6 kcal/mol
* C/C=C(/C)F.O=C=S, ΔE = -12.0 ± 0.6 kcal/mol   Ea = 77.0 ± 0.6 kcal/mol

BCC(F)C#C.ClC1CBN1
* BC[C@H](F)C(=C)B1C[C@H](Cl)N1, ΔE = -51.8 ± 0.8 kcal/mol   Ea = 26.8 ± 0.8 kcal/mol
* F[C@H]1CBC[C@]12BN[C@@H](Cl)C2, ΔE = -89.0 ± 0.8 kcal/mol   Ea = 27.4 ± 0.8 kcal/mol
* B[C@]1([C@H]2BN[C@H](Cl)C2)C[C@H]1F, ΔE = -54.8 ± 0.8 kcal/mol   Ea = 35.8 ± 0.8 kcal/mol
* BC[C@](F)(BN[C@@H](C)Cl)C#C, ΔE = -30.2 ± 0.8 kcal/mol   Ea = 52.1 ± 0.8 kcal/mol

BO[C@H](C)[C@](C)(Cl)COC
* COC[C@]1(C)[C@@H](C)[O+]1[BH2-]Cl, ΔE = 21.7 ± 0.7 kcal/mol   Ea = 47.2 ± 0.7 kcal/mol
* BOC(C)C(=C)COC.Cl, ΔE = 21.5 ± 0.7 kcal/mol   Ea = 50.5 ± 0.8 kcal/mol
* BOC(C)/C(C)=C/OC.Cl, ΔE = 16.8 ± 0.7 kcal/mol   Ea = 51.0 ± 0.7 kcal/mol
* BO/C(C)=C(\C)COC.Cl, ΔE = 19.9 ± 0.7 kcal/mol   Ea = 56.2 ± 0.7 kcal/mol
* BO.C=CC(C)(Cl)COC, ΔE = 17.0 ± 0.7 kcal/mol   Ea = 67.8 ± 0.7 kcal/mol
* B=O.CCC(C)(Cl)COC, ΔE = -6.3 ± 0.7 kcal/mol   Ea = 78.2 ± 0.7 kcal/mol

C=NC1=NC(C)(N=C)S1
* C=NC(=S)/N=C(\C)N=C, ΔE = -5.2 ± 0.6 kcal/mol   Ea = 12.0 ± 0.7 kcal/mol
* C#N.C=NC1N=C(C)S1, ΔE = 6.8 ± 0.6 kcal/mol   Ea = 53.2 ± 0.7 kcal/mol

NC#CC(O)O.OC1=CCOP1
* NC(=C=C(O)O)C1(O)CCOP1, ΔE = -33.6 ± 0.8 kcal/mol   Ea = 32.9 ± 0.8 kcal/mol
* NC#C[C@H](O)O[C@@]1(O)CCOP1, ΔE = -19.6 ± 0.8 kcal/mol   Ea = 46.1 ± 0.9 kcal/mol